[R]c1cc(CC#N)[nH]n1 ([1,5] hydrogen shift): calculated barriers for 6 substituents R (gas phase, no zero-point energy; closed-shell steps only; lowest routes found; from a machine-learned potential, ±0.8 kcal/mol)

R = silyl: N#CCc1cc([SiH3])n[nH]1 → N#CCC1C=C([SiH3])N=N1

| R | barrier relative to R = H (kcal/mol) | reaction energy (kcal/mol) |
|---|---|---|
| isopropyl | -0.9 | 26.0 |
| silyl | 0.5 | 27.0 |
| dihydroxyboryl | 0.2 | 25.8 |
| methoxymethyl | -0.7 | 26.8 |
| trifluoromethyl | 1.7 | 30.2 |
| H | 0.0 | 27.5 |
(R = H: 57.0 kcal/mol)